Computed barriers for different R in [R]C(C)Cl with nitrite (substitution at carbon) (gas phase, no zero-point energy; relative to the pair in contact; products in contact; lowest routes found; from a machine-learned potential)

R = carboxy: CC(Cl)C(=O)O.O=N[O-] → CC(ON=O)C(=O)O.[Cl-]

| R | barrier (kcal/mol) | reaction energy (kcal/mol) |
|---|---|---|
| H | 15.8 ± 0.5 | -7.9 ± 0.4 |
| cyano | 17.8 ± 0.6 | -5.2 ± 0.6 |
| chloromethyl | 20.9 ± 0.6 | -9.0 ± 0.6 |
| 4-fluorophenyl | 18.0 ± 0.9 | -1.9 ± 0.9 |
| carboxy | 24.2 ± 0.6 | -13.2 ± 0.6 |